Computed reactions and their energies (gas phase, electronic energies; products apart; ±0.03 eV)

Reactions of C=C(C)C(C)(CF)OC

| product | reaction energy (eV) |
|---|---|
| C=O.CC(C)=C(C)CF | 0.47 |
| C=C(C)C(=C)CF.CO | 0.68 |
| CCC(C)(C)C(=O)CF | -0.91 |
| C=C(CC)C(C)(O)CF | -0.45 |